Computed barriers and reaction energies (electronic energies, gas phase; relative to separate molecules; products apart, ions in contact; closed-shell steps only; from a machine-learned potential, ±3 kJ/mol)

reactant: C=CC(=C)/C(F)=N/[O:1][CH2:2][NH2:3]
product: C=CC(=C)/C(F)=N/[OH:1].[CH2:2]=[NH:3]
bonds: broken O1–C2, N3–H4; formed O1–H4
barrier: 235 kJ/mol
reaction energy: +90 kJ/mol

reactant: C=C[C:1](/C(F)=[N:3]/[O:4][CH2:5]N)=[CH2:2]
product: C=C[C:1]1([CH3:2])C(F)=[N:3]1.N[CH:5]=[O:4]
bonds: broken N3–O4, C5–H6; formed C1–N3, C2–H6
barrier: 353 kJ/mol
reaction energy: -22 kJ/mol

---

reactant: CO[C@@H]1[C@H](S)C(NC[SH:2])=[CH:1]1
product: CO[C@@H]1[C@H](S)/C(=[NH+]/C[S-:2])[CH2:1]1
bonds: broken S2–H3; formed C1–H3
barrier: 129 kJ/mol
reaction energy: +91 kJ/mol

reactant: CO[C@H:1]1C=C(NCS)[C@H:2]1S
product: CO/[CH:1]=C/C(NCS)=[CH:2]\S
bonds: broken C1–C2
barrier: 134 kJ/mol
reaction energy: -27 kJ/mol

reactant: CO[C@H]1C=C([NH:1]C[SH:2])[C@H]1S
product: CO[C@H]1C=C([NH2+:1]C[S-:2])[C@H]1S
bonds: broken S2–H3; formed N1–H3
barrier: 167 kJ/mol
reaction energy: +135 kJ/mol

reactant: CO[C@@H]1[C@H](S)C(NC[SH:2])=[CH:1]1
product: CO[C@@H]1[C@H](S)/C(=[NH+]\C[S-:2])[CH2:1]1
bonds: broken S2–H3; formed C1–H3
barrier: 172 kJ/mol
reaction energy: +91 kJ/mol

reactant: CO[C@H]1C=C([NH:1][CH2:2][SH:3])[C@H]1S
product: CO[C@H]1C=C([N:1]=[CH2:2])[C@H]1S.[SH2:3]
bonds: broken N1–H4, C2–S3; formed S3–H4
barrier: 228 kJ/mol
reaction energy: +92 kJ/mol

reactant: SCN[C:4]1=C[C@H:3]([O:2][CH3:1])[C@@H]1S
product: SCN[C@H:4]1C=[CH:3][C@@H]1S.[CH2:1]=[O:2]
bonds: broken C1–H5, O2–C3; formed C4–H5
barrier: 238 kJ/mol
reaction energy: +95 kJ/mol

---

reactant: N[C:1]#C/N=[CH:2]\O.O=C1O[SiH2:3]1
product: N[C:1](=C=N[CH2:2]O)[SiH:3]1OC1=O
bonds: broken Si3–H4; formed C1–Si3, C2–H4
barrier: 78 kJ/mol
reaction energy: -149 kJ/mol

reactant: O/C=N\C#C[NH2:1].O1[SiH2][C:3]1=[O:2]
product: O/C=N\C#C[NH:1][C:3]1([OH:2])O[SiH2]1
bonds: broken N1–H4; formed N1–C3, H4–O2
barrier: 153 kJ/mol
reaction energy: -34 kJ/mol

---

reactant: CC(CC/C=[N:1]\O)=[OH+:2]
product: CC(CC/C=[NH+:1]\O)=[O:2]
bonds: broken O2–H3; formed N1–H3
barrier: 111 kJ/mol
reaction energy: -42 kJ/mol

reactant: CC(CC/[CH:1]=[N:2]\[OH:3])=[OH+:4]
product: CC(CC[C:1]#[NH+:2])=[O:4].[OH2:3]
bonds: broken C1–H5, N2–O3, O4–H6; formed N2–H5, O3–H6
barrier: 126 kJ/mol
reaction energy: -124 kJ/mol

reactant: CC(CC/C=[N:1]\[OH:2])=[OH+:3]
product: CC1=[O+:3][N:1]=CCC1.[OH2:2]
bonds: broken N1–O2, O3–H4; formed N1–O3, O2–H4
barrier: 161 kJ/mol
reaction energy: +18 kJ/mol

reactant: C(/CCC([CH3:2])=[OH+:3])=N/[OH:1]
product: C(/CCC(=[CH2:2])[OH:3])=N/[OH2+:1]
bonds: broken C2–H5, O3–H4; formed O1–H4, O3–H5
barrier: 304 kJ/mol
reaction energy: +96 kJ/mol